Isomers, calculated energies in kJ/mol (gas phase, no zero-point energy; best shapes found; machine-learned potential, ±3 kJ/mol)

| isomer | energy |
|---|---|
| C[C@@]12CC[C@@H](N1)[C@@H](Cl)C2=S | 0 |
| C=C1CCC(N)C(Cl)=C1S | 20 |
| C[C@@]12CC[C@@H](N1)C(Cl)=C2S | 22 |
| CC1(/C(S)=C/Cl)CCC=N1 | 40 |
| C=C[C@H]1NC(C)=C(S)[C@@H]1Cl | 48 |